Calculated reactions and barriers (gas phase, electronic energies; reactants and products apart; closed-shell steps only; machine-learned potential)

CCC(C)(C)/C([PH2:1])=[C:2](/C)[SiH3]>>CCC(C)(C)C(=[PH:1])[CH:2](C)[SiH3]
broken P1–H3; formed C2–H3
Ea = 56 ± 1 kcal/mol, ΔE -5 ± 1 kcal/mol

CCC(C)(/C(P)=C(/C)[SiH3:2])[CH3:1]>>CCC1(C)C(P)=C(C)[SiH2:2][CH2:1]1.[H:3][H:4]
broken C1–H3, Si2–H4; formed C1–Si2, H3–H4
Ea = 70 ± 1 kcal/mol, ΔE 3 ± 1 kcal/mol

C/C(=C(\P)[C:2](C)(C)[CH2:1]C)[SiH3:3]>>CC(C(P)=[C:2](C)C)=[SiH2:3].C[CH3:1]
broken C1–C2, Si3–H4; formed C1–H4
Ea = 77 ± 2 kcal/mol, ΔE 32 ± 1 kcal/mol

CC[C:1](/C(P)=C(/C)[SiH3])([CH3:2])[CH3:3]>>CC[C:1](/C(P)=C(/C)[SiH3])=[CH2:3].[CH4:2]
broken C1–C2, C3–H4; formed C2–H4
Ea = 79 ± 2 kcal/mol, ΔE 14 ± 1 kcal/mol

---

NN[CH:1]1OC[O:2]1.S=[C:3]=CS>>N/[NH+]=[CH:1]/OC[O:2]/[C:3]([S-])=C/S
broken C1–O2; formed O2–C3
Ea = 12 ± 1 kcal/mol, ΔE -18 ± 1 kcal/mol

---

CC(OCF)[OH:3].O=NC[C:2](O)=[CH2:1]>>C[C@@H](OCF)[O:3][CH2:1][C@@H:2](O)CN=O
broken O3–H4; formed C1–O3, C2–H4
Ea = 65 ± 1 kcal/mol, ΔE -11 ± 1 kcal/mol

---

C=[N:1][O:2][CH2:3][O:4][CH2:5][OH:6]>>C=[NH+:1][O-:2].[CH2:3]=[O:4].[CH2:5]=[O:6]
broken O2–C3, O4–C5, O6–H7; formed N1–H7
Ea = 37 ± 1 kcal/mol, ΔE 45 ± 1 kcal/mol

C=NOC[O:1][CH2:2][OH:3]>>C=NOC[OH:1].[CH2:2]=[O:3]
broken O1–C2, O3–H4; formed O1–H4
Ea = 52 ± 1 kcal/mol, ΔE 16 ± 1 kcal/mol

C=[N:1][O:2][CH2:3]OCO>>C=[NH:1].OCO[CH:3]=[O:2]
broken N1–O2, C3–H4; formed N1–H4
Ea = 56 ± 2 kcal/mol, ΔE -32 ± 1 kcal/mol

C(OC[OH:3])O[N:2]=[CH2:1]>>C1OC[O:3][CH2:1][NH:2]O1
broken O3–H4; formed C1–O3, N2–H4
Ea = 64 ± 1 kcal/mol, ΔE 2 ± 1 kcal/mol

---

C[C:1]1(F)C(=[S:3])[C:2]1=O>>C/[C:1](F)=C1\[C:2](=O)[S:3]1
broken C1–C2; formed C2–S3
Ea = 0 ± 1 kcal/mol, ΔE -32 ± 1 kcal/mol

C[C:1]1(F)C(=[S:3])[C:2]1=O>>C/[C:1](F)=C1/[C:2](=O)[S:3]1
broken C1–C2; formed C2–S3
Ea = 4 ± 1 kcal/mol, ΔE -31 ± 1 kcal/mol

O=[C:3]1[C:2](F)([CH3:1])[C:4]1=S>>O=[C:3]=[C:2](F)[C:4](=S)[CH3:1]
broken C1–C2, C3–C4; formed C1–C4
Ea = 55 ± 1 kcal/mol, ΔE -30 ± 1 kcal/mol

---

O=[C:1]=[C:2]=C(Cl)CC([SiH3])[SiH3:3]>>O=[CH:1][C:2]1=C(Cl)CC([SiH3])[SiH2:3]1
broken Si3–H4; formed C1–H4, C2–Si3
Ea = 35 ± 1 kcal/mol, ΔE -41 ± 1 kcal/mol

O=[C:1]=C=[C:2](Cl)[CH2:3][CH:4]([SiH3])[SiH3]>>O=[CH:1]C#[C:2]Cl.[SiH3][C:4]([SiH3])=[CH2:3]
broken C2–C3, C4–H5; formed C1–H5
Ea = 63 ± 1 kcal/mol, ΔE 39 ± 1 kcal/mol